Addition: 10 computed examples (gas phase, electronic energies; relative to separate molecules; closed-shell steps only; from a machine-learned potential, ±0.8 kcal/mol)

barrier, reaction energy in kcal/mol
- C=P.O=C(F)CCCO → OCC/C=C(\F)OCP: 41.8, 12.0
- C=COC.O=C(F)Cc1ccco1 → C=C(OC)C1(CC(=O)F)C=CCO1: 56.2, -6.8
- CCC(=O)F.c1ccoc1 → C[C@H](C(=O)F)[C@H]1C=CCO1: 58.8, -3.3
- Cl.O=C(F)Cc1ccc(Cl)cc1 → OC(F)(Cl)Cc1ccc(Cl)cc1: 32.8, -1.2
- CC(=C=N)CO.N#CC1(Br)CN1 → C=C(CO)C(=N)C(=N)C1(Br)CN1: 31.5, -21.0
- O=C(F)Cc1cccs1.c1ccncc1 → F/C(=C\c1cccs1)OC1CC=CC=N1: 57.1, 33.5
- CCCC(=O)F.O=CO → CC(CC(=O)F)C(O)O: 83.5, -3.1
- C=CC(=C)C.O=C(F)COC(F)(F)F → C=C=C(C)CC(O)(F)COC(F)(F)F: 41.7, 3.7
- O=CC1NCS1.SC1=CCO1 → S[C@]1(OC[C@@H]2NCS2)C=CO1: 45.6, -8.3
- CC(=O)F.c1ccoc1 → C=C(F)OC1C=COC1: 51.7, 27.0